Calculated reaction path (gas phase, electronic energies; ±0.6 kcal/mol)

CC1(SC(=O)Cl)CN1 → CC(=S)CNC(=O)Cl

14
reactant, positions in Å
C -0.53 -1.30 -0.46
C 0.21 0.00 -0.32
S 1.42 0.10 1.00
C 0.52 0.37 2.48
O 1.07 0.49 3.53
Cl -1.25 0.46 2.36
C 0.61 0.75 -1.55
N -0.44 1.27 -0.65
H 0.17 -2.13 -0.55
H -1.17 -1.48 0.39
H -1.14 -1.27 -1.36
H 0.32 0.30 -2.49
H 1.52 1.33 -1.56
H -1.36 1.07 -1.02

14
transition state, 28.6 kcal/mol above the reactant
C -0.52 -1.53 -0.93
C 0.33 -0.60 -0.13
S 1.04 -1.08 1.40
C 0.01 1.19 1.54
O 0.77 2.07 1.81
Cl -1.41 0.80 2.51
C 0.87 0.63 -0.76
N -0.29 0.81 0.14
H 0.12 -2.33 -1.30
H -1.28 -1.98 -0.30
H -0.98 -1.04 -1.79
H 0.63 0.84 -1.79
H 1.78 1.06 -0.36
H -1.18 1.13 -0.24

14
product, -24.7 kcal/mol relative to the reactant
C -0.27 -1.67 -0.22
C 0.98 -0.85 -0.31
S 2.47 -1.47 -0.18
C -0.76 1.29 1.12
O -0.07 0.95 2.04
Cl -2.36 2.02 1.36
C 0.81 0.63 -0.59
N -0.46 1.18 -0.18
H -0.03 -2.73 -0.18
H -0.82 -1.39 0.68
H -0.92 -1.47 -1.07
H 0.89 0.78 -1.67
H 1.63 1.17 -0.12
H -1.13 1.51 -0.85

Changing bonds at start, saddle and product (Å; atoms numbered as listed): C2–N8 1.46, 1.56, 2.50; S3–C4 1.76, 2.50, 4.45; C4–N8 3.40, 1.49, 1.34